Easiest reactions found, calculated (electronic energies, gas phase; relative to separate molecules; machine-learned potential, ±0.8 kcal/mol)

C1OCC2=C1N2.CC1=C(F)S1

| product | barrier (kcal/mol) | reaction energy (kcal/mol) |
|---|---|---|
| CC12[C-](F)[S+]1C13COCC12N3 | -3.3 | -68.0 |